Calculated start, saddle point and product (gas phase, electronic energies; from a machine-learned potential, ±0.03 eV)

COCO[S+](C)CC=N → C=O.CO[S+](C)CC=N (loss of formaldehyde)

Start (Å)
C -1.865 1.197 -0.854
C -0.471 1.442 -1.352
N -2.175 0.034 -0.458
S 0.445 -0.098 -1.346
C 1.994 0.486 -1.990
O 0.809 -0.279 0.174
H -2.535 2.055 -0.863
H -0.468 1.800 -2.385
H 0.073 2.157 -0.732
H -3.145 -0.020 -0.154
H 1.838 0.761 -3.033
H 2.343 1.331 -1.402
H 2.692 -0.344 -1.928
C 0.406 -1.631 0.789
O 0.757 -1.581 2.074
C -0.141 -0.846 2.915
H 1.004 -2.377 0.274
H -0.664 -1.710 0.598
H -0.085 0.217 2.689
H 0.184 -1.024 3.932
H -1.159 -1.209 2.781

Saddle point (Å), 2.89 eV above the start
C -2.107 1.402 -0.410
C -0.748 1.675 -0.979
N -2.328 0.356 0.277
S 0.307 0.212 -0.919
C 1.657 0.891 -1.872
O 0.884 0.133 0.482
H -2.871 2.147 -0.631
H -0.829 1.975 -2.025
H -0.237 2.470 -0.431
H -3.301 0.310 0.573
H 1.311 1.082 -2.886
H 2.008 1.801 -1.391
H 2.443 0.141 -1.882
C 1.028 -2.976 0.560
O 1.255 -2.315 1.551
C -0.071 -0.625 2.305
H 1.610 -3.881 0.358
H 0.246 -2.692 -0.154
H 0.561 0.197 2.597
H -0.037 -1.514 2.908
H -0.943 -0.428 1.693

Product (Å), +0.19 eV from the start
C -2.216 1.931 0.146
C -0.885 1.980 -0.544
N -2.543 0.873 0.761
S -0.083 0.385 -0.394
C 1.405 0.741 -1.295
O 0.467 0.463 1.090
H -2.829 2.829 0.074
H -0.989 2.180 -1.613
H -0.223 2.732 -0.111
H -3.465 0.946 1.185
H 1.131 0.857 -2.343
H 1.862 1.644 -0.901
H 2.049 -0.123 -1.168
C 1.498 -3.458 -0.916
O 1.304 -2.302 -0.609
C 0.098 -0.654 1.963
H 2.276 -4.054 -0.425
H 0.902 -3.948 -1.695
H 0.416 -0.328 2.946
H 0.639 -1.539 1.648
H -0.977 -0.794 1.927

Bond lengths, start to saddle to product (Å; atoms in order): O6–C14 1.54, 3.11, 4.52; O15–C16 1.43, 2.28, 3.28; O6–C16 2.96, 2.19, 1.47


C[C@H]1C[C@@H]1C(=C=S)N=O → C[C@H]1C[C@@H]2C(=S)C2=NO1

Start (Å)
C -0.355 2.054 -0.672
C 0.269 0.696 -0.513
C 1.124 0.395 0.682
C -0.245 -0.222 0.564
C -0.392 -1.661 0.268
C 0.523 -2.575 0.573
S 1.591 -3.636 0.907
N -1.562 -2.167 -0.389
O -2.375 -1.292 -0.637
H -1.262 1.997 -1.272
H 0.335 2.745 -1.156
H -0.618 2.470 0.300
H 0.558 0.201 -1.431
H 1.248 1.175 1.417
H 1.981 -0.250 0.552
H -1.030 0.183 1.189

Saddle point (Å), 2.30 eV above the start
C -0.698 1.931 -0.470
C 0.184 0.767 -0.711
C 1.135 0.294 0.285
C 0.085 -0.643 0.899
C -0.438 -1.795 0.167
C 0.442 -2.243 1.076
S 1.452 -3.163 1.906
N -1.212 -1.926 -0.924
O -1.550 -0.823 -1.410
H -1.639 1.838 -1.002
H -0.184 2.827 -0.836
H -0.890 2.078 0.592
H 0.240 0.371 -1.713
H 1.455 1.041 1.006
H 1.975 -0.267 -0.112
H -0.568 -0.171 1.627

Product (Å), +0.45 eV from the start
C -1.137 1.526 -0.398
C -0.110 0.595 -1.009
C 1.049 0.263 -0.063
C 0.429 -0.490 1.089
C -0.427 -1.543 0.504
C 0.597 -1.986 1.376
S 1.421 -3.090 2.174
N -0.753 -1.749 -0.726
O -0.770 -0.607 -1.505
H -1.921 1.739 -1.121
H -0.666 2.464 -0.107
H -1.599 1.080 0.482
H 0.278 1.029 -1.930
H 1.542 1.183 0.246
H 1.776 -0.365 -0.578
H 0.078 0.067 1.950

Changing bonds at start, saddle and product (Å; atoms numbered as listed): C2–C4 1.51, 2.14, 2.42; C2–O9 3.31, 2.45, 1.46; C4–C6 2.48, 1.65, 1.53


C/C(S)=C(/C(=O)Cl)P(C)CO → CC(=S)/C(=C(\O)Cl)P(C)CO ([1,5] hydrogen shift)

Start (Å)
C 0.584 2.558 0.217
C -0.444 1.655 0.855
S -1.311 2.521 2.101
C -0.609 0.359 0.485
C -1.607 -0.472 1.185
O -2.755 -0.228 1.388
Cl -0.937 -2.013 1.807
P 0.298 -0.270 -0.976
C -0.889 -1.477 -1.678
C 1.575 -1.428 -0.289
O 2.455 -1.805 -1.339
H 1.526 2.042 0.056
H 0.219 2.902 -0.750
H 0.766 3.430 0.842
H -2.299 1.645 2.312
H -0.374 -1.984 -2.494
H -1.224 -2.221 -0.958
H -1.749 -0.951 -2.090
H 2.102 -0.939 0.536
H 1.136 -2.348 0.084
H 2.818 -1.005 -1.728

Saddle point (Å), 0.35 eV above the start
C 0.290 2.633 -0.123
C -0.589 1.762 0.736
S -1.513 2.606 1.871
C -0.589 0.351 0.571
C -1.383 -0.421 1.450
O -2.151 0.006 2.349
Cl -1.337 -2.158 1.374
P 0.436 -0.302 -0.806
C -0.696 -1.341 -1.804
C 1.546 -1.571 -0.043
O 2.544 -1.928 -0.990
H 1.336 2.357 0.004
H 0.057 2.497 -1.177
H 0.154 3.675 0.152
H -2.068 1.196 2.339
H -0.085 -1.803 -2.580
H -1.202 -2.119 -1.239
H -1.433 -0.704 -2.288
H 1.979 -1.154 0.871
H 1.031 -2.493 0.210
H 2.954 -1.119 -1.308

Product (Å), +0.30 eV from the start
C 0.151 2.640 -0.296
C -0.608 1.810 0.708
S -1.470 2.669 1.847
C -0.545 0.366 0.605
C -1.267 -0.411 1.497
O -2.024 -0.005 2.465
Cl -1.248 -2.133 1.432
P 0.504 -0.305 -0.752
C -0.656 -1.258 -1.803
C 1.523 -1.656 0.003
O 2.625 -1.921 -0.855
H 1.212 2.396 -0.276
H -0.195 2.425 -1.307
H 0.008 3.693 -0.079
H -2.000 1.024 2.469
H -0.047 -1.805 -2.524
H -1.272 -1.961 -1.248
H -1.295 -0.569 -2.353
H 1.846 -1.350 1.003
H 0.984 -2.595 0.088
H 3.053 -1.085 -1.058

Bond lengths, start to saddle to product (Å; atoms in order): S3–H15 1.34, 1.59, 1.84; O6–H15 2.14, 1.19, 1.03